Reactions found by calculation (electronic energies, gas phase; reactants and products apart; from a machine-learned potential, ±0.6 kcal/mol)

reactant: CSC[CH:1]=[O:2].C[NH:3]C
product: CSC[CH:1]([OH:2])[N:3](C)C
bonds: broken N3–H4; formed C1–N3, O2–H4
reaction energy: -15.2 kcal/mol
barrier: 22.3 kcal/mol

reactant: CS[CH2:2][CH:1]=O.C[NH:3]C
product: CS[CH3:2].C[N:3](C)[CH:1]=O
bonds: broken C1–C2, N3–H4; formed C1–N3, C2–H4
reaction energy: -17.3 kcal/mol
barrier: 55.3 kcal/mol